Lowest calculated barriers found (gas phase, electronic energies; products apart; machine-learned potential, ±3 kJ/mol)

Reactions of C/N=C(\F)C(=O)O
* C/[NH+]=C(\F)C(=O)[O-], activation energy 85 kJ/mol; reaction energy +73 kJ/mol  ([1,4] hydrogen shift)
* O=C(O)F.[C-]#[N+]C, activation energy 214 kJ/mol; reaction energy +76 kJ/mol


Reactions of CC#C[SiH]1CSC=C=C1CCl
* C#C[C@H](CCl)[Si@H](C#CC)C=S, activation energy 225 kJ/mol; reaction energy +61 kJ/mol
* C=[SiH]C#CC.S=CC#CCCl, activation energy 263 kJ/mol; reaction energy +260 kJ/mol  (retro-[4+2] cycloaddition)